Computed reactions and their energies (gas phase, no zero-point energy; reactants and products apart; ±0.9 kcal/mol)

reactant: C#CN(O)/C(C)=C(\C)Cl
product: C#C/N=C(\C)C(=C)Cl.O
reaction energy: -30.8 kcal/mol

reactant: C#CN(O)/C(C)=C(\C)Cl
product: C#C/N=C(\C)C(C)(O)Cl
reaction energy: -51.8 kcal/mol

reactant: C#CN(O)/C(C)=C(\C)Cl
product: C=[C-]/[N+](O)=C(/C)C(=C)Cl
reaction energy: +22.3 kcal/mol

reactant: C#CN(O)/C(C)=C(\C)Cl
product: C=C/[N+]([O-])=C(/C)C(=C)Cl
reaction energy: -23.3 kcal/mol

---

reactant: Cc1ccc(C=C=O)cc1.[N-]=[N+]=N
product: Cc1ccc(CC(=O)N=[N+]=[N-])cc1
reaction energy: -32.2 kcal/mol

reactant: Cc1ccc(C=C=O)cc1.[N-]=[N+]=N
product: C[C@@]12C=CC(C=C=O)=C[C@@H]1NN=N2
reaction energy: +6.5 kcal/mol

reactant: Cc1ccc(C=C=O)cc1.[N-]=[N+]=N
product: CC1=C[C@@H]2N=NN[C@]2(C=C=O)C=C1
reaction energy: +10.5 kcal/mol

reactant: Cc1ccc(C=C=O)cc1.[N-]=[N+]=N
product: CC1=CC=C(C=C=O)C(N=[N+]=[N-])C1
reaction energy: +12.7 kcal/mol

reactant: Cc1ccc(C=C=O)cc1.[N-]=[N+]=N
product: CC1=CC=C(C=C=O)[C@@H]2N[C@H]12.N#N
reaction energy: -28.6 kcal/mol

reactant: Cc1ccc(C=C=O)cc1.[N-]=[N+]=N
product: C[C@@H]1C=CC(C=C=O)=C[C@H]1N=[N+]=[N-]
reaction energy: +14.4 kcal/mol